Lowest calculated barriers found (gas phase, electronic energies; from a machine-learned potential, ±0.6 kcal/mol)

reaction, barrier, reaction energy (kcal/mol)
CC(=O)[NH+]1CC1CCO -> CC1=[NH+]C(CCO)CO1 | 43 | -28
CC(=O)[NH+]1CC1CCO -> C=C(O)[NH+]1CC1CCO | 87 | 14